C=CC(=O)CC1CO1 with 8 partners: lowest computed barriers found (electronic energies, gas phase; relative to separate molecules; machine-learned potential)

barrier and reaction energy in kJ/mol
formic acid → O=COC/C=C(\O)CC1CO1   49 ± 2   -41 ± 2
methylborane → CBCCC(=O)CC1CO1   4 ± 3   -137 ± 3
ethanol → C=C[C@@](O)(C[C@@H]1CO1)OCC   148 ± 2   -31 ± 2
silane → C/C=C(/CC1CO1)O[SiH3]   108 ± 3   -174 ± 3
methylamine → CNC/C=C(\O)CC1CO1   44 ± 3   -60 ± 3
dimethylborane → CB(C)CCC(=O)CC1CO1   17 ± 3   -151 ± 3
phosphoric acid → O=P(O)(O)OC/C=C(\O)CC1CO1   33 ± 4   -37 ± 4
hydrogen cyanide → N#CC/C=C(\O)CC1CO1   138 ± 3   -95 ± 3